Calculated reactions and barriers (electronic energies, gas phase; reactants and products apart; closed-shell steps only)

reactant: C/C(=[CH:1]/C)[CH2:2][CH2:3][OH:4]
product: CC([CH2:1]C)=[CH2:2].[CH2:3]=[O:4]
bonds: broken C2–C3, O4–H5; formed C1–H5
reaction energy: +85 ± 1 kJ/mol
barrier: 191 ± 1 kJ/mol

reactant: C/[CH:1]=[C:2](/C)CC[OH:3]
product: C[CH2:1][C:2]1(C)CC[O:3]1
bonds: broken O3–H4; formed C1–H4, C2–O3
reaction energy: +28 ± 1 kJ/mol
barrier: 291 ± 1 kJ/mol

reactant: C/C=C(/C)[CH2:1][CH2:2][OH:3]
product: C/C=C(/C)[CH:1]=[CH2:2].[OH2:3]
bonds: broken C1–H4, C2–O3; formed O3–H4
reaction energy: +39 ± 1 kJ/mol
barrier: 300 ± 1 kJ/mol

reactant: C/[CH:1]=[C:2](/C)CC[OH:3]
product: C[C@@H:1]1[C@H:2](C)CC[O:3]1
bonds: broken O3–H4; formed C1–O3, C2–H4
reaction energy: -35 ± 1 kJ/mol
barrier: 326 ± 1 kJ/mol


reactant: ClC/C(C=[CH2:1])=C(\CCl)[CH3:2]
product: ClCC(/C(=C\[CH3:1])CCl)=[CH2:2]
bonds: broken C2–H3; formed C1–H3
reaction energy: +6 ± 3 kJ/mol
barrier: 164 ± 3 kJ/mol


reactant: C/C(=C/[CH:2](CO)[F:3])[NH2:1]
product: CC(/C=[CH:2]\CO)=[NH:1].[FH:3]
bonds: broken N1–H4, C2–F3; formed F3–H4
reaction energy: +49 ± 2 kJ/mol
barrier: 104 ± 2 kJ/mol

reactant: C/[C:1](N)=[CH:2]/C(F)C[OH:3]
product: C[C@@:1]1(N)[CH2:2][C@@H](F)C[O:3]1
bonds: broken O3–H4; formed C1–O3, C2–H4
reaction energy: -39 ± 2 kJ/mol
barrier: 231 ± 2 kJ/mol

reactant: C/[C:1](N)=C/[CH:2](F)[CH2:3][OH:4]
product: C[CH:1](N)/C=[CH:2]/F.[CH2:3]=[O:4]
bonds: broken C2–C3, O4–H5; formed C1–H5
reaction energy: +129 ± 2 kJ/mol
barrier: 251 ± 2 kJ/mol

reactant: C/C(N)=C/[CH:1](F)[CH2:2][OH:3]
product: C/C(N)=C/[C:1](F)=[CH2:2].[OH2:3]
bonds: broken C1–H4, C2–O3; formed O3–H4
reaction energy: +34 ± 2 kJ/mol
barrier: 325 ± 2 kJ/mol

reactant: C/[C:1](N)=[CH:2]/C(F)C[OH:3]
product: C[C@@H:1](N)[C@@H:2]1[C@@H](F)C[O:3]1
bonds: broken O3–H4; formed C1–H4, C2–O3
reaction energy: +64 ± 2 kJ/mol
barrier: 359 ± 3 kJ/mol


reactant: CC(C)=C=CC(=O)[C:1]1(C)[CH2:2][S:3]1
product: CC(C)=C=CC(=O)/[C:1](C)=[CH:2]\[SH:3]
bonds: broken C1–S3, C2–H4; formed S3–H4
reaction energy: +7 ± 3 kJ/mol
barrier: 239 ± 9 kJ/mol

reactant: CC(C)=C=CC(=O)[C:1]1([CH3:2])C[S:3]1
product: CC(C)=C=CC(=O)[C:1](C[SH:3])=[CH2:2]
bonds: broken C1–S3, C2–H4; formed S3–H4
reaction energy: +21 ± 3 kJ/mol
barrier: 253 ± 3 kJ/mol

reactant: CC(=C=[CH:2][C:3](=O)C1(C)CS1)[CH3:1]
product: CC(C#[CH:2])=[CH2:1].CC1([CH:3]=O)CS1
bonds: broken C1–H4, C2–C3; formed C3–H4
reaction energy: +140 ± 3 kJ/mol
barrier: 335 ± 9 kJ/mol


reactant: C[C:1](=O)[SiH2:2]N.S=NOC1C[NH:3]1
product: C[CH:1]=O.N[SiH2:2][N:3]1CC1ON=S
bonds: broken C1–Si2, N3–H4; formed C1–H4, Si2–N3
reaction energy: -83 ± 3 kJ/mol
barrier: 143 ± 3 kJ/mol


reactant: C1CC1=[CH2:1].C1N[NH:2]CO1
product: C1N[NH+:2]([CH2:1][C-]2CC2)CO1
bonds: formed C1–N2
reaction energy: +192 ± 3 kJ/mol
barrier: 213 ± 3 kJ/mol

reactant: C1C[C:2]1=[CH2:1].C1N[NH:3]CO1
product: C1N[N:3]([CH2:1][CH:2]2CC2)CO1
bonds: broken N3–H4; formed C1–N3, C2–H4
reaction energy: -118 ± 3 kJ/mol
barrier: 360 ± 3 kJ/mol